Calculated relative energies of isomers, kcal/mol (gas phase, electronic energies; best shapes found; ±0.6 kcal/mol)

C/C(F)=N\C(N)C(C)(C)C  0.0
CC(C)(C)/C=N/CC(N)F  3.4
CC(C)(C)/C=N/C(F)CN  6.3
CC(C)(C)[C@@H](N)N1C[C@@H]1F  25.8

---

CNOCO[C@@H](C)[C@H](N)O  0.0
CC(OC[NH+](C)[O-])C(N)O  9.2
CNOCO[C-](C)C([NH3+])O  63.5

---

C=C1S[C@@H](C)C[C@H]1N  0.0
C[C@H]1C[C@H]2N[C@@]2(C)S1  12.2
C/C=C/C(N)C(C)=S  16.6
C=CCC(N)C(C)=S  17.7
C=CCC(N)C(=C)S  23.0
C=C(S)C(N)/C=C\C  23.2
CC1=[S+][C-](C)CC1N  37.8

---

C=C(C)C1=NCCO1  0.0
C=C(C)C(=O)/N=C\C  1.8
CC(C)=C1N=CCO1  4.6
CC1=C2OCCN2C1  39.7